Easiest reactions found, calculated (gas phase, no zero-point energy; products apart)

Start: NC1OBCCO1
  N=COCCBO   Ea = 191 ± 2 kJ/mol   reaction energy 16 ± 2 kJ/mol
  B=O.C=C.NC=O   Ea = 196 ± 2 kJ/mol   reaction energy 92 ± 2 kJ/mol
  N=COBCCO   Ea = 248 ± 2 kJ/mol   reaction energy 62 ± 2 kJ/mol
  C=CBOC(N)O   Ea = 282 ± 2 kJ/mol   reaction energy 38 ± 2 kJ/mol

Start: C=C1C(O)=CSCN1C
  CC1=[N+](C)CSC=C1[O-]   Ea = 164 ± 3 kJ/mol   reaction energy 56 ± 3 kJ/mol  ([1,4] hydrogen shift)
  [CH2-][N+]1=C(C)C(O)=CSC1   Ea = 205 ± 3 kJ/mol   reaction energy 85 ± 3 kJ/mol  ([1,4] hydrogen shift)
  C=C1C(=O)CSCN1C   Ea = 249 ± 3 kJ/mol   reaction energy -23 ± 3 kJ/mol  ([1,3] hydrogen shift)

Start: C=NC(C)(C=O)N=C=C=S
  C/C(C=O)=N/CC(=S)C#N   Ea = 50 ± 9 kJ/mol   reaction energy -156 ± 9 kJ/mol  ([3,3] sigmatropic shift)
  C=N/C(C)=C/OC(=S)C#N   Ea = 82 ± 9 kJ/mol   reaction energy -130 ± 9 kJ/mol  ([3,3] sigmatropic shift)
  C#N.C/C(C=O)=N/C=C=S   Ea = 152 ± 9 kJ/mol   reaction energy -55 ± 9 kJ/mol  (loss of hydrogen cyanide)